Computed reactions, easiest found (gas phase, no zero-point energy; products apart; closed-shell steps only; machine-learned potential)

From C=C(C)NC(=S)NS(C)(=O)=O

| product | reaction energy (kcal/mol) | barrier (kcal/mol) | kind |
|---|---|---|---|
| C=C(C)NC(=S)N=S(C)(=O)O | +16.7 ± 0.8 | 44.8 ± 0.8 | [1,3] hydrogen shift |
| C=C(C)[NH2+]C(=S)N=S(C)(=O)[O-] | +22.1 ± 0.8 | 47.1 ± 0.8 | [1,3] hydrogen shift |
| C=C(C)NC(=S)NS(=C)(=O)O | +46.1 ± 0.8 | 67.7 ± 0.8 | [1,3] hydrogen shift |
| C=C(C)[NH+](C)C(=S)NS(=O)[O-] | +17.2 ± 0.8 | 78.8 ± 0.8 | [1,4] shift of a group |

From OCNC(=S)Nc1cccs1

| product | reaction energy (kcal/mol) | barrier (kcal/mol) | kind |
|---|---|---|---|
| C=O.N=C(S)Nc1cccs1 | +35.0 ± 0.8 | 40.9 ± 0.8 | loss of formaldehyde |
| OC/N=C(/S)Nc1cccs1 | +20.6 ± 0.8 | 44.6 ± 0.8 | [1,3] hydrogen shift |
| OC[NH2+]/C([S-])=N/c1cccs1 | +23.7 ± 0.8 | 45.2 ± 0.8 | [1,3] hydrogen shift |
| OC/N=C(\[S-])[NH2+]c1cccs1 | +34.8 ± 0.8 | 52.5 ± 0.8 | [1,3] hydrogen shift |
| C=NC(=S)Nc1cccs1.O | +21.4 ± 0.8 | 54.1 ± 0.8 | loss of water |
| C=O.NC(=S)Nc1cccs1 | +20.6 ± 0.8 | 63.1 ± 0.8 | loss of formaldehyde |
| N=C1CC=CS1.OCN=C=S | +35.5 ± 0.8 | 68.1 ± 0.8 |  |

From CONC(=S)Nc1ccc(C(F)(F)F)cc1

| product | reaction energy (kcal/mol) | barrier (kcal/mol) | kind |
|---|---|---|---|
| CO/N=C(\[S-])[NH2+]c1ccc(C(F)(F)F)cc1 | +28.4 ± 1.1 | 47.9 ± 1.1 | [1,3] hydrogen shift |

From C=CCNC(=S)NC(=C)C

| product | reaction energy (kcal/mol) | barrier (kcal/mol) | kind |
|---|---|---|---|
| C=CC/N=C(\[S-])[NH+]=C(C)C | +18.7 ± 0.7 | 34.3 ± 0.7 | [1,5] hydrogen shift |
| C=CCSC(=N)NC(=C)C | +8.5 ± 0.7 | 40.8 ± 0.7 | [3,3] sigmatropic shift |
| C=CC/N=C(/S)NC(=C)C | +17.6 ± 0.7 | 40.9 ± 0.7 | [1,3] hydrogen shift |
| C=CC/N=C(\[S-])[NH2+]C(=C)C | +29.9 ± 0.7 | 48.0 ± 0.7 | [1,3] hydrogen shift |
| C=CCN=C=S.CC(C)=N | +15.5 ± 0.7 | 56.1 ± 0.7 |  |
| C=C(C)N1C(=S)NCC1C | -15.2 ± 0.7 | 65.4 ± 0.7 |  |
| C=CCNC(=S)N=C(C)C | -1.8 ± 0.7 | 67.2 ± 0.7 | [1,3] hydrogen shift |

From C=CNC(=S)Nc1ccncc1

| product | reaction energy (kcal/mol) | barrier (kcal/mol) | kind |
|---|---|---|---|
| C/C=[NH+]\C([S-])=N\c1ccncc1 | +21.1 ± 0.8 | 38.6 ± 0.9 | [1,5] hydrogen shift |
| C=C/N=C(\[S-])[NH2+]c1ccncc1 | +30.1 ± 0.8 | 46.9 ± 0.8 | [1,3] hydrogen shift |
| S=C1N=C2C=CN=CC2CCN1 | +13.6 ± 0.8 | 67.5 ± 0.9 |  |
| C=C/N=C(/[S-])NC1=CC=[N+]=CC1 | +54.0 ± 0.9 | 73.5 ± 0.8 | [1,5] hydrogen shift |
| C=CNC(=S)/N=C1\C=CN=CC1 | +27.6 ± 0.8 | 78.7 ± 0.8 | hydrogen shift |

From C=C(C)NC(=S)NOC(F)(F)F

| product | reaction energy (kcal/mol) | barrier (kcal/mol) | kind |
|---|---|---|---|
| C=C(C)N/C(S)=N\OC(F)(F)F | +5.1 ± 0.8 | 30.3 ± 0.8 | [1,3] hydrogen shift |
| CC(C)=[NH+]/C([S-])=N/OC(F)(F)F | +9.3 ± 0.8 | 32.0 ± 0.8 | [1,5] hydrogen shift |
| C=C(C)/N=C(/S)NOC(F)(F)F | +12.2 ± 0.8 | 38.3 ± 0.9 | [1,3] hydrogen shift |
| CC(C)=NC(=S)NOC(F)(F)F | -0.8 ± 0.8 | 64.9 ± 0.8 | [1,3] hydrogen shift |
| C=C=C.N=C(S)NOC(F)(F)F | +47.2 ± 0.8 | 68.8 ± 0.8 |  |
| C#CC.N=C(S)NOC(F)(F)F | +45.8 ± 0.8 | 71.5 ± 0.8 |  |

From Cc1ccc(NC(N)=S)cc1

| product | reaction energy (kcal/mol) | barrier (kcal/mol) | kind |
|---|---|---|---|
| Cc1ccc(/N=C(\N)S)cc1 | +12.3 ± 0.8 | 35.7 ± 0.8 | [1,3] hydrogen shift |
| Cc1ccc(NC(=N)S)cc1 | +14.1 ± 0.8 | 40.8 ± 0.8 | [1,3] hydrogen shift |
| Cc1ccc(/N=C(/[NH3+])[S-])cc1 | +28.1 ± 0.8 | 45.4 ± 0.8 | [1,3] hydrogen shift |
| Cc1ccc([NH2+]C(=N)[S-])cc1 | +30.2 ± 0.8 | 49.8 ± 0.8 | [1,3] hydrogen shift |
| CC1=CC/C(=[NH+]\C(=N)[S-])C=C1 | +46.1 ± 0.8 | 52.1 ± 0.8 | [1,5] hydrogen shift |
| CC1=CCC(=N)C=C1.N=C=S | +47.1 ± 0.8 | 77.2 ± 0.8 |  |
| CC1=CC/C(=N/C(N)=S)C=C1 | +28.6 ± 0.8 | 78.9 ± 0.8 | [1,3] hydrogen shift |

From NC(=S)NCl

| product | reaction energy (kcal/mol) | barrier (kcal/mol) | kind |
|---|---|---|---|
| N/C(S)=N\Cl | +4.0 ± 0.3 | 28.4 ± 0.4 | [1,3] hydrogen shift |
| N=C(S)NCl | +14.4 ± 0.4 | 40.6 ± 0.3 | [1,3] hydrogen shift |
| [NH3+]/C([S-])=N/Cl | +23.3 ± 0.4 | 44.2 ± 0.3 | [1,3] hydrogen shift |
| N=C(N)SCl | -13.3 ± 0.3 | 48.2 ± 2.0 | [1,3] shift of a group |
| N=C([S-])[NH2+]Cl | +35.9 ± 0.4 | 50.5 ± 0.4 | [1,3] hydrogen shift |

From CNC(=S)NS(C)(=O)=O

| product | reaction energy (kcal/mol) | barrier (kcal/mol) | kind |
|---|---|---|---|
| CNC(=S)N=S(C)(=O)O | +17.2 ± 0.6 | 44.9 ± 0.6 | [1,3] hydrogen shift |
| CN=C=S.CS(=N)(=O)O | +42.8 ± 0.6 | 50.9 ± 0.6 |  |
| C/N=C(\[S-])[NH2+]S(C)(=O)=O | +40.9 ± 0.6 | 54.4 ± 0.6 | [1,3] hydrogen shift |
| C=S(=O)(O)NC(=S)NC | +49.8 ± 0.6 | 73.9 ± 0.6 | [1,3] hydrogen shift |

From CC(=O)NNC(=S)N[Si](C)(C)C

| product | reaction energy (kcal/mol) | barrier (kcal/mol) | kind |
|---|---|---|---|
| CC(=O)N/N=C(\[S-])[NH2+][Si](C)(C)C | +21.5 ± 0.8 | 46.2 ± 0.8 | [1,3] hydrogen shift |
| CC(=O)NN.C[Si](C)(C)N=C=S | +8.8 ± 0.8 | 47.5 ± 0.8 |  |
| C.C[Si](C)(C)NC(=S)NN=C=O | +24.9 ± 0.8 | 83.8 ± 0.8 | loss of methane |

From C=CNC(=S)Nc1ccccc1

| product | reaction energy (kcal/mol) | barrier (kcal/mol) | kind |
|---|---|---|---|
| C=C/N=C(\[S-])[NH2+]c1ccccc1 | +28.3 ± 0.8 | 47.7 ± 0.8 | [1,3] hydrogen shift |
| C=C/N=C([S-])\[NH+]=C1\C=CC=CC1 | +55.5 ± 0.9 | 70.8 ± 2.2 | [1,5] hydrogen shift |
| S=C1N=CC[C@H]2C=CC=C[C@@H]2N1 | +26.0 ± 0.8 | 76.1 ± 0.8 |  |
| C/C=N\C(=S)Nc1ccccc1 | +3.3 ± 0.8 | 78.4 ± 0.9 |  |
| C=CNC1=N[C@H]2C=CC=C[C@H]2S1 | +25.8 ± 0.8 | 84.7 ± 0.9 |  |

From CS(=O)NC(=S)NC#N

| product | reaction energy (kcal/mol) | barrier (kcal/mol) | kind |
|---|---|---|---|
| C[S+](O)N/C([S-])=N/C#N | +20.5 ± 0.6 | 22.8 ± 0.6 | [1,5] hydrogen shift |
| CS(=O)N/C(S)=N\C#N | +4.1 ± 0.6 | 32.6 ± 0.7 | [1,3] hydrogen shift |
| C[S+](O)/N=C(\[S-])NC#N | +3.2 ± 0.6 | 34.4 ± 0.7 | [1,3] hydrogen shift |
| CS(=O)/N=C(/S)NC#N | +11.6 ± 0.6 | 37.2 ± 0.7 | [1,3] hydrogen shift |
| C[S+](O)N/C([S-])=N\C#N | +21.1 ± 0.6 | 40.6 ± 0.6 | [1,5] hydrogen shift |
| C[S+](O)/N=C(/[S-])NC#N | +16.9 ± 0.6 | 42.9 ± 0.6 | [1,3] hydrogen shift |
| CS(=O)N=C=S.N=C=N | +16.4 ± 0.6 | 49.1 ± 0.6 |  |
| [CH2-][S+](O)NC(=S)NC#N | +33.1 ± 0.6 | 54.1 ± 0.6 | [1,3] hydrogen shift |